Computed reactions, easiest found (electronic energies, gas phase; products apart; closed-shell steps only)

From CO[C@]1(CN)C[C@H]1O

| product | barrier (kcal/mol) | reaction energy (kcal/mol) | kind |
|---|---|---|---|
| C=C(CN)C(O)OC | 69 ± 1 | -13 ± 1 |  |
| CO/C(=C\N)CCO | 69 ± 2 | -13 ± 1 |  |
| COC(C)(C=O)CN | 71 ± 1 | -18 ± 1 |  |
| COC1(CN)C=C1.O | 84 ± 1 | 34 ± 1 | loss of water |